Isomers, calculated energies in kcal/mol (gas phase, no zero-point energy; best shapes found; ±0.6 kcal/mol)

O=C=NCCC#CF < C=NC(=O)C1=C(F)C1 < C=N/C(O)=C1C=C/1F
0, 24, 44

CC[C@H]1C[C@H](C)[C@](C)(N)C1 < CCCC(CC)CC(C)=N < C=C(N)CC(CC)CCC
0, 12, 15

CO/C=C/CCC#N < CO/C=C\CCC#N < C=C=NC(C=C)OC < C=C/C(=N\[C]C)OC
0, 1, 33, 47

C=C=C(C(=O)O)C(C)=C(C)C < C=C(C)[C@]1(C)C(=C)[C@H]1C(=O)O < C=C(C)C(=C)C(=C)C=C(O)O
0, 5, 7

C[C@H]1S[C@H]1/C=C\S < C=CSCC1CS1 < C=CS/C=C\CS
0, 4, 8

CO[C@H]1[C@H](C(C)=O)P1C ≈ CO/C=C(\PC)C(C)=O < CP/C(=C(\C)O)C1CO1 < CO[C@H]1O[C@H](C)/C1=P/C < CO[C@H]1/C(=P\C)[C@@]1(C)O
0, 0, 11, 22, 35

CC1=CC(=O)C1O < C=C(C=C=O)CO < C=C1C=C(O)C1O < C=C=C/C(O)=C/O < C=C1C[C@]2(O)O[C@H]12 < CC1=CC(O)=C1O
0, 1, 14, 16, 30, 48

C=NC(=S)C(S)NC < C=N[C@]1(S)S[C@H]1NC < C[NH+]1CN=C([S-])C1S < C=NC(=S)C([S-])[NH2+]C
0, 2, 4, 10

CCC#CCC(C)C=S < CCC1=C=CC(C)CS1 < CCC1=C2CC2(C)CS1
0, 1, 7

F[C@H]1C[C@@H](CP)CN1 < C[C@]1(C[C@H](N)F)CP1 < C=C(C)CC(F)NP ≈ C=C(CP)CC(N)F < C[C@]1(CP)C[C@@H](F)N1
0, 5, 8, 8, 17